Calculated relative energies of isomers, kcal/mol (electronic energies, gas phase; best shapes found; machine-learned potential, ±0.7 kcal/mol)

NOC1NCC(=O)CC1=O < NOC1NC=C(O)CC1=O < NOC1=C(O)CC(=O)CN1
0.0, 9.2, 10.1

CN(S)C(=O)C1=CC1 < CN(S)C#CCC=O < CN(S)C1=C2CC2O1
0.0, 2.6, 49.7

CCc1ncccc1CF < C[C@@H]1[C@H]2C(CF)=CC=CN12 < C[C@@H]1[C@@H]2C(CF)=CC=CN12
0.0, 43.9, 45.2

N#C/C(ON)=C(\O)C(Cl)C=O < N#C/C(ON)=C(O)/C(Cl)=C\O < N#C[C@@]1(ON)C(=O)[C@@H](Cl)[C@H]1O < N=C=C(ON)C(=O)C(Cl)C=O
0.0, 4.2, 6.0, 19.0